Computed reactions and their energies (electronic energies, gas phase; products in contact; closed-shell steps only; machine-learned potential, ±0.5 kcal/mol)

[NH2+]=C(C1C[O:2]1)[CH3:1]>>NC(C1C[OH+:2]1)=[CH2:1]
broken C1–H3; formed O2–H3
energy change 37 kcal/mol

CC(=[NH2+])[CH:1]1[CH2:2][O:3]1>>CC(=[NH2+])[CH2:1][CH:2]=[O:3]
broken C1–O3, C2–H4; formed C1–H4
energy change -23 kcal/mol

CC(=[NH2+])[CH:1]1[CH2:2][O:3]1>>CC(=[NH2+])[C:1]([CH3:2])=[O:3]
broken C1–H4, C2–O3; formed C2–H4
energy change -19 kcal/mol

C[C:1](=[NH2+:2])[Cl:3]>>C[C:1]#[NH+:2].[ClH:3]
broken C1–Cl3, N2–H4; formed Cl3–H4
energy change 22 kcal/mol

ClC([CH3:1])=[NH2+:2]>>ClC(=[CH2:1])[NH3+:2]
broken C1–H3; formed N2–H3
energy change 18 kcal/mol

Cl[C:1]([CH3:2])=[NH2+:3]>>Cl[CH:1]1[CH2:2][NH2+:3]1
broken C2–H4; formed C1–H4, C2–N3
energy change 27 kcal/mol

[NH2+]=[C:1]([CH3:2])[Cl:3]>>[ClH:3].[NH2+]=[C:1]=[CH2:2]
broken C1–Cl3, C2–H4; formed Cl3–H4
energy change 34 kcal/mol

Cl[C:1]([CH3:2])=[NH2+:3]>>Cl[C:1]#[NH+:3].[CH4:2]
broken C1–C2, N3–H4; formed C2–H4
energy change 54 kcal/mol

CC(=[NH2+:1])[S:2]C>>CC(=[NH:1])[SH+:2]C
broken N1–H3; formed S2–H3
energy change 34 kcal/mol

CSC([CH3:1])=[NH2+:2]>>CSC(=[CH2:1])[NH3+:2]
broken C1–H3; formed N2–H3
energy change 23 kcal/mol

C[S:3][C:1](=[NH2+])[CH3:2]>>C[S:3][CH2:2][CH:1]=[NH2+]
broken C1–S3, C2–H4; formed C1–H4, C2–S3
energy change 13 kcal/mol

[NH2+]=[CH:1][CH2:2][CH:3](F)[F:4]>>F[CH:3]=[CH2:2].[NH2+]=[CH:1][F:4]
broken C1–C2, C3–F4; formed C1–F4
energy change 36 kcal/mol

[NH2+]=C[CH2:1][CH:2](F)[F:3]>>[FH:3].[NH2+]=C/[CH:1]=[CH:2]/F
broken C1–H4, C2–F3; formed F3–H4
energy change 5 kcal/mol

[NH2+]=C[CH2:1][CH:2](F)[F:3]>>[FH:3].[NH2+]=C/[CH:1]=[CH:2]\F
broken C1–H4, C2–F3; formed F3–H4
energy change 8 kcal/mol

F[CH:2](CC=[NH2+:1])[F:3]>>F[CH:2]1CC=[NH+:1]1.[FH:3]
broken N1–H4, C2–F3; formed N1–C2, F3–H4
energy change 22 kcal/mol

F[CH:2](CC=[NH2+:1])[F:3]>>F[CH+:2]CC=[NH:1].[FH:3]
broken N1–H4, C2–F3; formed F3–H4
energy change 62 kcal/mol

NC([CH2:1]C=[NH2+])=[O:2]>>N/C(=[CH:1]/C=[NH2+])[OH:2]
broken C1–H3; formed O2–H3
energy change -1 kcal/mol

[NH2+]=CCC([NH2:1])=[O:2]>>[NH2+]=CCC(=[NH:1])[OH:2]
broken N1–H3; formed O2–H3
energy change 12 kcal/mol

[NH2+]=C[CH2:1]C(=O)[NH2:2]>>N/C=[CH:1]\C(=O)[NH3+:2]
broken C1–H3; formed N2–H3
energy change 9 kcal/mol

NC([CH2:2][CH:1]=[NH2+:3])=[O:4]>>NC1=[CH:2][CH:1]([NH3+:3])[O:4]1
broken C2–H5; formed C1–O4, N3–H5
energy change 45 kcal/mol

CCC(C[c:2]1ccc(F)c[cH:3]1)=[NH2+:1]>>CCC1=[NH+:1][C@H:3]2C=C(F)C=C[C@@H:2]2C1
broken N1–H4; formed N1–C3, C2–H4
energy change 27 kcal/mol

CC[C:1]([CH2:2]c1ccc(F)cc1)=[NH2+:3]>>CC[C:1]#[NH+:3].Fc1ccc([CH3:2])cc1
broken C1–C2, N3–H4; formed C2–H4
energy change 31 kcal/mol

C[CH2:3][C:1](Cc1ccc(F)cc1)=[NH2+:2]>>C[CH3:3].Fc1ccc(C[C:1]#[NH+:2])cc1
broken C1–C3, N2–H4; formed C3–H4
energy change 45 kcal/mol

C[O:4]C[CH2:2][C:1](c1ccco1)=[NH2+:3]>>C[OH+:4]C[CH3:2].c1coc([C:1]#[N:3])c1
broken C1–C2, N3–H5, N3–H6; formed C2–H5, O4–H6
energy change 27 kcal/mol

CC(C(=[NH2+])Cc1ccc(N)c[cH:2]1)=[CH2:1]>>CC1=C(N)CC2=C[CH+]C(N)=C[CH:2]2[CH2:1]1
formed C1–C2
energy change 27 kcal/mol

OCC(C[c:2]1cccc[cH:3]1)=[NH2+:1]>>OCC1=[NH+:1][C@H:3]2C=CC=C[C@@H:2]2C1
broken N1–H4; formed N1–C3, C2–H4
energy change 27 kcal/mol

c1ccc(CC(C[OH:2])=[NH2+:1])cc1>>c1ccc(CC(C[OH2+:2])=[NH:1])cc1
broken N1–H3; formed O2–H3
energy change 45 kcal/mol

[NH2+]=[C:1](Cc1ccccc1)[CH2:2][OH:3]>>[CH2:2]=[O:3].[NH2+]=[CH:1]Cc1ccccc1
broken C1–C2, O3–H4; formed C1–H4
energy change 20 kcal/mol

OC[C:1]([CH2:2]c1ccccc1)=[NH2+:3]>>OC/[CH:1]=[NH+:3]/[CH2:2]c1ccccc1
broken C1–C2, N3–H4; formed C1–H4, C2–N3
energy change 10 kcal/mol

Cc1cc[c:2](CC=[NH2+:1])[cH:3]c1>>CC1=C[CH2:3][C:2]2(C=C1)CC=[NH+:1]2
broken N1–H4; formed N1–C2, C3–H4
energy change 41 kcal/mol

Cc1cc[c:2]([CH2:1]C=[NH2+])cc1>>C[C+]1C=C[CH:2](/[CH:1]=C\N)C=C1
broken C1–H3; formed C2–H3
energy change 39 kcal/mol

Cc1ccc([CH2:2][CH:1]=[NH2+:3])cc1>>Cc1ccc([CH2:2][NH+:3]=[CH2:1])cc1
broken C1–C2, N3–H4; formed C1–H4, C2–N3
energy change 12 kcal/mol

[NH2+]=CCc1cc[c:2]([CH3:3])[cH:1]c1>>[NH2+]=CCC1=C[C@H:1]2[C@@H:2](C=C1)[CH2:3]2
broken C3–H4; formed C1–C3, C2–H4
energy change 37 kcal/mol

CC(c1ccc(C#N)c[cH:2]1)=[NH2+:1]>>CC(C1=C[CH+]C(C#N)=C[CH2:2]1)=[NH:1]
broken N1–H3; formed C2–H3
energy change 51 kcal/mol

N#Cc1ccc([C:1]([CH3:2])=[NH2+:3])cc1>>N#Cc1ccc([C:1]#[NH+:3])cc1.[CH4:2]
broken C1–C2, N3–H4; formed C2–H4
energy change 41 kcal/mol

NC(C[C:2]#[CH:3])=[NH2+:1]>>NC1=[NH+:1][C:2](=[CH2:3])C1
broken N1–H4; formed N1–C2, C3–H4
energy change -3 kcal/mol

[NH2+]=C(C[C:2]#[CH:3])[NH2:1]>>[NH2+]=C1C[C:2](=[CH2:3])[NH:1]1
broken N1–H4; formed N1–C2, C3–H4
energy change -3 kcal/mol

C#CCC([NH2:1])=[NH2+:2]>>C#CCC(=[NH:1])[NH3+:2]
broken N1–H3; formed N2–H3
energy change 29 kcal/mol

N[C:1]([CH2:2]C#[CH:4])=[NH2+:3]>>C(=[CH2:2])=[CH2:4].N[C:1]#[NH+:3]
broken C1–C2, N3–H5; formed C4–H5
energy change 50 kcal/mol

C#C[CH2:1]C(=[NH2+])[NH2:2]>>C#C/[CH:1]=C(\N)[NH3+:2]
broken C1–H3; formed N2–H3
energy change 31 kcal/mol

C(C([NH2:1])=[NH2+:2])[C:3]#[CH:4]>>C1C(=[NH:2])[NH2+:1][CH:4]=[CH:3]1
broken N2–H5; formed N1–C4, C3–H5
energy change 7 kcal/mol